Isomers, calculated energies in kcal/mol (gas phase, electronic energies; best shapes found; from a machine-learned potential)

| isomer | energy |
|---|---|
| C=C(C)C(C)(OCCl)C(N)=O | 0.0 |
| C/C=C/C(C)(OCCl)C(N)=O | 0.5 ± 0.8 |
| CC(OCCl)(C(N)=O)C1CC1 | 6.7 ± 0.8 |
| CC(OCCl)(C(=N)O)C1CC1 | 19.1 ± 0.8 |

| isomer | energy |
|---|---|
| CC[C@H]1P(C)[C@@]1(C)CN | 0.0 |
| CC/C(PC)=C(/C)CN | 3.3 ± 0.6 |
| CC[C@H](PC)[C@]1(C)CN1 | 12.6 ± 0.6 |

| isomer | energy |
|---|---|
| CNNC(C)/C=N\O | 0.0 |
| CC1CN(O)N(C)N1 | 5.8 ± 0.6 |
| CNNC(C)CN=O | 15.2 ± 0.6 |
| CNNC1(C)CN1O | 18.7 ± 0.6 |

| isomer | energy |
|---|---|
| CO[C@]1(F)CO[C@H]([SiH3])C1=O | 0.0 |
| CO[C@]1(F)CO[C@@]1(O)C=[SiH2] | 30.5 ± 0.7 |
| CO[C@]1(F)CO[C@]12O[C@H]2[SiH3] | 31.6 ± 0.7 |

| isomer | energy |
|---|---|
| COC1=COCCC1 | 0.0 |
| CO/C=C1\CCCO1 | 4.8 ± 0.3 |
| C=CCC(C=O)OC | 7.2 ± 0.3 |

| isomer | energy |
|---|---|
| BO/C(C)=C1/C=CC(C(F)(F)F)=CC1 | 0.0 |
| [BH3-]/[O+]=C(/C)c1ccc(C(F)(F)F)cc1 | 10.1 ± 1.0 |
| CC1=[O+][BH2-][C@@]12C=C[C@@H](C(F)(F)F)C=C2 | 20.4 ± 1.0 |

| isomer | energy |
|---|---|
| CCC[C@]1(C)C[C@H](O)C=N1 | 0.0 |
| C[C@]12CCC[C@H](CN1O)C2 | 24.8 ± 0.7 |
| CCCC1(C)CC=CN1O | 36.8 ± 0.7 |
| C=C(CCC)CC/C=N/O | 40.8 ± 0.7 |
| CCCC(C)C/C=C\N=O | 53.8 ± 0.7 |

| isomer | energy |
|---|---|
| CC1C(N)CC(=O)C1[NH+](C)[S-] | 0.0 |
| C[C@H]1[C@@H](N(C)S)C(O)=C[C@H]1N | 7.5 ± 0.8 |
| C[C@@H](CN(C)S)[C@H](N)C=C=O | 18.9 ± 0.8 |
| CCC(/C(O)=C\C=N)N(C)S | 19.0 ± 0.8 |
| C=C(O)[C@@H]([C@H](C)C=N)N(C)S | 21.5 ± 0.8 |
| C[C@H]1[C@@H](N(C)S)[C@]1(O)/C=C\N | 27.5 ± 0.8 |

| isomer | energy |
|---|---|
| C[C@H](Br)[C@@H](N)/C=C\C#N | 0.0 |
| C[C@H]1[C@H]2NC(=N)[C@@H](Br)[C@@H]12 | 4.8 ± 0.7 |
| C[C@H]1[C@@H](N)[C@H]1[C@H](Br)C#N | 12.8 ± 0.6 |

| isomer | energy |
|---|---|
| CCC1OCC(C)=CN1C | 0.0 |
| CC[C@]12OC[C@@]1(C)CN2C | 20.6 ± 0.7 |
| CC[C]N(C)/C=C(/C)CO | 45.5 ± 0.7 |